Easiest reactions found, calculated (electronic energies, gas phase; relative to separate molecules; products apart, ions in contact; closed-shell steps only; machine-learned potential)

product, barrier, reaction energy (kcal/mol)

Start: C=CC1=NC(C)(N)OC1
C=C/C(CO)=N/C(C)=N	44.1 ± 0.6	13.2 ± 0.6
C=C/C(CO)=N/C(=C)N	49.1 ± 0.6	20.0 ± 0.6
C=CC(C=O)/N=C(\C)N	53.1 ± 0.6	8.1 ± 0.6
C=CC(=N)COC(C)=N	63.5 ± 0.7	9.8 ± 0.6
C=CC1(C)COC(N)=N1	66.7 ± 2.1	-5.8 ± 0.6
C.C=Cc1coc(N)n1	69.3 ± 0.6	1.1 ± 0.6
C=C=C1COC(C)=N1.N	82.3 ± 0.6	28.0 ± 0.6

---

Start: O=C(O)CC(Br)C[O-]
O=C(O)/C=C/CO.[Br-]	5.1 ± 0.6	-27.1 ± 0.6
O=C(O)/C=C\CO.[Br-]	9.0 ± 0.6	-31.2 ± 0.6
O=C(O)C[C-](Br)CO	37.9 ± 0.6	19.3 ± 0.6

---

Start: CCC1(P)CN1.OCN=C=S
CCC1(PS/C=N/CO)CN1	52.6 ± 0.8	-16.9 ± 0.8

---

Start: C/C=C(\N=O)N1CC1
C=C/C(=N\O)N1CC1	19.0 ± 0.6	-18.4 ± 0.6
CC1ON=C1N1CC1	31.9 ± 0.6	-10.7 ± 0.6
CC1CCN=C1N=O	48.0 ± 2.1	-37.3 ± 2.1
C/C=C(\[N-]O)[N+]1=CC1	48.5 ± 2.1	41.2 ± 0.6

---

Start: CC(C)=C1CCCOC1C
C/C=C(/CCC=O)C(C)C	62.3 ± 0.4	2.3 ± 0.4
C=C(C)/C(=C/C)CCCO	74.2 ± 0.4	8.9 ± 0.4
C.C=C(C)C1=COCCC1	74.5 ± 2.0	11.4 ± 0.4
C=C(C)/C(=C\C)CCCO	76.4 ± 0.4	11.5 ± 0.4

---

Start: C=CC(C)(C)SCC(F)S
C=CC(C)(C)SCC=S.F	48.4 ± 0.7	12.2 ± 0.7
CC1(C)CCSC(F)CS1	58.2 ± 0.7	-16.6 ± 0.7
C=CC(C)(C)S/C=C/S.F	58.2 ± 0.7	13.0 ± 0.7
C=CC(C)(C)S/C=C/F.S	74.4 ± 0.7	21.2 ± 0.7
C[C@@H]1[C@H]([C@@H](F)S)SC1(C)C	88.6 ± 0.7	-7.8 ± 0.7